Calculated relative energies of isomers, kcal/mol (electronic energies, gas phase; best shapes found; from a machine-learned potential)

| isomer | energy |
|---|---|
| CCC1C=C(C)NC1 | 0.0 |
| C=C1CC(CC)CN1 | 0.7 ± 0.6 |
| C=C(CC)CC(C)=N | 6.6 ± 0.6 |
| CCC1(C)CN=C1C | 14.2 ± 0.6 |
| C=C1NCC1(C)CC | 19.6 ± 0.6 |
| CC[C@@]12CN[C@]1(C)C2 | 31.8 ± 0.6 |
| C=C1CC1(CC)CN | 34.0 ± 0.6 |
| CC[C@]12[CH-][C@@]1(C)[NH2+]C2 | 94.8 ± 0.6 |

---

| isomer | energy |
|---|---|
| C=C(C=O)/C(C)=C(\C)S | 0.0 |
| C=C(S)/C(C)=C(\C)C=O | 1.6 ± 0.6 |
| C=C(C=O)[C@@]1(C)C[C@@H]1S | 8.6 ± 0.6 |
| C=C(C=[OH+])/C(C)=C(\C)[S-] | 42.1 ± 2.1 |
| C=C(C[O-])C(=C)C(C)=[SH+] | 74.2 ± 2.1 |

---

| isomer | energy |
|---|---|
| CC(=O)C(Br)CCc1ccc(C#N)cc1 | 0.0 |
| N#Cc1ccc(CCC(Br)CC=O)cc1 | 4.4 ± 1.1 |
| N#Cc1ccc(CC[C@@H](Br)[C@@H]2CO2)cc1 | 26.3 ± 1.1 |

---

| isomer | energy |
|---|---|
| C=C1CCC=NC1C | 0.0 |
| C[C@@H]1N2C=CC[C@@]12C | 14.1 ± 0.6 |
| [C-]#[N+]C(C)C(=C)CC | 17.3 ± 0.6 |
| C=C1CCC=[NH+][C-]1C | 22.7 ± 0.6 |